Ring closure (ring of 4), calculated (electronic energies, gas phase; closed-shell steps only; machine-learned potential, ±0.6 kcal/mol)

barrier, reaction energy in kcal/mol
C=C(CO)C(=O)Cl>>OCC1=C(Cl)OC1  62.6  35.9
C=NC(N)=C(C)C>>CC1(C)CN=C1N  32.6  -6.9
C=CC(=C=CN=C)CN>>C=N/C=C1/CC=C1CN  37.5  -8.3
C=C(Cl)C1=CCC1=C>>C=C1CC2CC(Cl)=C12  56.5  31.1
C=CC(=C=O)CC#N>>N#CCC1=CCC1=O  29.7  -1.3
C=C(F)c1ccno1>>FC1=C2ON=CC2C1  67.9  49.9